Computed reactions and their energies (gas phase, no zero-point energy; reactants and products apart; ±0.02 eV)

C#C[C@@H]1[C@H]2C[C@@H]12.C/N=C(\C)C=O
1. C=N[C@@](C)(C=O)/C=C/[C@@H]1[C@H]2C[C@@H]12; ΔE = -1.40 eV
2. C=N[C@@](C)(C=O)C(=C)[C@H]1[C@@H]2C[C@@H]21; ΔE = -1.33 eV


NC1(S)C=C1Br
1. Br.C#CC(=N)S; ΔE = -0.22 eV
2. C#CC(N)(S)Br; ΔE = -0.59 eV
3. NC(=S)/C=C/Br; ΔE = -2.19 eV
4. NC1=C(Br)C1S; ΔE = -0.17 eV


C#COC/C(N)=C\O
1. C=C(N)C(O)C=C=O; ΔE = -1.85 eV